Calculated reactions (gas phase, electronic energies; relative to separate molecules; closed-shell steps only; ±0.7 kcal/mol)

C#C[C@@](C)(O)[C@H]1CN[C@H]1C

| product | barrier (kcal/mol) | kind |
|---|---|---|
| C#C/C(C)=C1\CNC1C.O | 70 | loss of water |
| C#C[C@@](C)(O)[C@H](C=C)CN | 71 |  |
| C#C.CC(=O)[C@H]1CN[C@H]1C | 76 | loss of acetylene |
| C=C1O[C@@]1(C)[C@H]1CN[C@H]1C | 79 |  |
| C.C#CC(=O)[C@H]1CN[C@H]1C | 93 | loss of methane |


C=C1COC1=C.C=C=C(O)F

| product | barrier (kcal/mol) | kind |
|---|---|---|
| C=C1COC1(C)C(=C)C(=O)F | 13 | addition |
| C=C1OCC1(C)C(=C)C(=O)F | 16 | addition |
| C#C[C@@](O)(F)[C@@]1(C)COC1=C | 35 | addition |